Isomers by computed energy, kcal/mol (gas phase, no zero-point energy; best shapes found; from a machine-learned potential)

CC(O)(Cl)CC=O < C/C(O)=C\C(O)Cl ≈ CC(O)(Cl)/C=C/O
0, 10 ± 1, 10 ± 1

---

CNC(C)(Br)C(C)=N < C/N=C(\C)C(C)(N)Br < C=C(N)C(C)(Br)NC < C/C(N)=C(/C)NCBr
0, 1 ± 1, 4 ± 1, 6 ± 1

---

C=C1OC(=C)[C@H](C)[C@@H]1Cl < C=CC(=C)C(Cl)C(C)=O < C=C=CCC(Cl)C(C)=O < C=CC(=C)O/C(C)=C/Cl < C/C(=C\Cl)OC1=CCC1 < C=C[C-]1CC(Cl)C(C)=[O+]1
0, 4 ± 1, 15 ± 1, 20 ± 1, 29 ± 1, 37 ± 2

---

C=C[C@H](CN=C)[C@](N)(O)Cl < C=C[C@@H]1CN(C)O[C@]1(N)Cl < C=CC(CN(C)O)C(=N)Cl
0, 30 ± 1, 39 ± 1